Calculated reactions, lowest barriers found (gas phase, electronic energies; products apart; from a machine-learned potential)

**C=C(NC)C(C)(N=O)C(C)=O**
1. C=C(/C(C)=[NH+]/[O-])N(C)C(C)=O; Ea = 34 ± 1 kcal/mol   ΔE = -21 ± 1 kcal/mol
2. C=C=NC.CC(=O)/C(C)=N/O; Ea = 40 ± 1 kcal/mol   ΔE = +8 ± 1 kcal/mol
3. C=C(NC)C(=C)C(C)=O.N=O; Ea = 45 ± 1 kcal/mol   ΔE = +25 ± 2 kcal/mol
4. C=C(NC)/C(C)=N/O.C=C=O; Ea = 47 ± 1 kcal/mol   ΔE = +6 ± 1 kcal/mol